Calculated barriers (gas phase, electronic energies; relative to separate molecules; closed-shell steps only; machine-learned potential)

From C=C(CCN=O)CCN(C)C

| product | barrier (kcal/mol) | kind |
|---|---|---|
| C=C(C/C=N\O)CCN(C)C | 66.2 ± 0.8 | [1,3] hydrogen shift |


From CCC(/N=C/SCCl)=C(/C)N

| product | barrier (kcal/mol) | kind |
|---|---|---|
| C=C(N)/C(CC)=N\CSCCl | 40.9 ± 0.8 | [1,5] hydrogen shift |
| C/C=C(\[N-]CSCCl)C(C)=[NH2+] | 58.4 ± 0.8 | [1,4] hydrogen shift |
| CCC(/N=C/SCCl)C(C)=N | 66.7 ± 0.8 | [1,3] hydrogen shift |
| C.C=C(/N=C/SCCl)C(C)=N | 68.9 ± 0.8 | loss of methane |
| C=C.CC(N)=C=NCSCCl | 72.9 ± 0.8 | loss of ethylene |


From CNC1=C(SN)CNC1

| product | barrier (kcal/mol) | kind |
|---|---|---|
| C/N=C1\CNCC1=S.N | 30.7 ± 0.6 | loss of ammonia |


From CC(=N)NC=O.O=C/C=C/CS

| product | barrier (kcal/mol) | kind |
|---|---|---|
| C/C(N)=N/C=O.O/C=C/C=C\S | 21.7 ± 0.8 |  |
| CC(=N)N[C@@H](O)[C@@H](C=O)/C=C\S | 35.2 ± 0.8 | addition |
| CC(=N)/N=C\OC(O)/C=C/CS | 39.9 ± 0.8 | addition |
| CC(=N)N(C=O)C(O)/C=C/CS | 46.8 ± 0.8 | addition |
| C/C(=N/C=O)NC(CS)CC=O | 48.9 ± 0.9 | addition |
| CC(=N)/N=C\OC(CS)CC=O | 53.6 ± 0.8 | addition |
| CC(=N)N(C=O)C(CS)CC=O | 65.6 ± 0.8 | addition |


From C#CSC1=NN(O)N1

| product | barrier (kcal/mol) | kind |
|---|---|---|
| C#CSC(=N)/N=N/O | 7.1 ± 0.6 | ring opening |
| C#CSC1=NN=N1.O | 48.0 ± 0.6 | loss of water |


From C#CC(=O)F

| product | barrier (kcal/mol) | kind |
|---|---|---|
| O=C=C=CF | 60.4 ± 0.4 | [1,3] shift of a group |
| O=C1C=C1F | 62.5 ± 0.4 |  |


From C=CCSC(=C)/C=C/C

| product | barrier (kcal/mol) | kind |
|---|---|---|
| C=CCCC(=S)/C=C/C | 21.7 ± 0.6 | [3,3] sigmatropic shift |
| C=CCSC1=CC(C)C1 | 41.3 ± 0.6 | ring closure (ring of 4) |
| C=C1CC(C)CC=CS1 | 45.3 ± 0.7 |  |
| C=C/C=[S+]/[C-](C)/C=C/C | 47.2 ± 0.6 | [1,4] hydrogen shift |
| C/C=C/C(C)=S.C=C=C | 56.9 ± 0.6 |  |


From C=CC(N)(F)C(=N)Cl

| product | barrier (kcal/mol) | kind |
|---|---|---|
| C=CC(N)(F)C#N.Cl | 44.2 ± 0.6 | loss of hydrogen chloride |
| C=CC(=N)C(=N)Cl.F | 45.4 ± 0.6 | loss of hydrogen fluoride |
| C[C@@H]1N=C(Cl)[C@]1(N)F | 81.2 ± 0.7 |  |